Calculated reactions (gas phase, no zero-point energy; relative to separate molecules; from a machine-learned potential)

Reactions of CC([SiH3])(Br)PCO
- CC1(Br)[SiH2]OCP1.[H][H]: barrier 38.2 ± 0.5 kcal/mol  (loss of hydrogen)
- Br.C=C([SiH3])PCO: barrier 38.3 ± 0.5 kcal/mol  (loss of hydrogen bromide)
- CC([SiH3])=[PH](Br)CO: barrier 40.3 ± 0.6 kcal/mol  ([1,2] shift of a group)
- C=PC(C)([SiH3])Br.O: barrier 46.8 ± 0.5 kcal/mol  (loss of water)
- CC(Br)PCO[SiH3]: barrier 52.4 ± 0.5 kcal/mol
- C=O.CC([SiH3])(P)Br: barrier 55.5 ± 0.5 kcal/mol  (loss of formaldehyde)
- C=[PH](O)C(C)([SiH3])Br: barrier 66.6 ± 0.5 kcal/mol  ([1,2] shift of a group)
Reactions of CC#CCN[O-]
- CC1=[C-]CNO1: barrier 8.7 ± 0.4 kcal/mol  (ring closure (ring of 5))
- C/[C-]=C1/CNO1: barrier 15.5 ± 0.5 kcal/mol  (ring closure (ring of 4))
- [CH2-]C#CCNO: barrier 22.1 ± 0.4 kcal/mol  ([1,6] hydrogen shift)
- CC#CC[N-]O: barrier 34.1 ± 0.4 kcal/mol  ([1,2] hydrogen shift)
- C1NO1.[C-]#CC: barrier 40.4 ± 0.5 kcal/mol
Reactions of C=C1OC=CN(C)C1Cl
- C=C1OCC=[N+](C)[C-]1Cl: barrier 51.4 ± 0.7 kcal/mol  (hydrogen shift)
- CC1=CN(CCl)C=CO1: barrier 52.7 ± 0.6 kcal/mol
- C=C1OC[C]N(C)C1Cl: barrier 60.0 ± 0.6 kcal/mol  ([1,2] hydrogen shift)
- C/N=C/C=O.C=C=CCl: barrier 73.6 ± 0.6 kcal/mol  (retro-[4+2] cycloaddition)
- C=C1OC=C[NH+](C)[C-]1Cl: barrier 82.5 ± 0.7 kcal/mol  ([1,2] hydrogen shift)
Reactions of CC#CC(C)(C)C(N)(F)CN
- CC#CC(C)(C)C(=N)CN.F: barrier 34.0 ± 0.8 kcal/mol  (loss of hydrogen fluoride)
- CC=C=C(C)C.N=C(F)CN: barrier 62.9 ± 0.8 kcal/mol
- CC1=CC(C)(C)C(F)(CN)N1: barrier 82.4 ± 0.8 kcal/mol
- CC#CC(C)C.N=C(F)CN: barrier 104.6 ± 0.8 kcal/mol
Reactions of B[C@@]1(C)CC(=O)[C@@]1(Cl)/C=N\C
- CN1B[C@@]2(C)CC(=O)[C@@]2(Cl)C1: barrier 25.7 ± 0.8 kcal/mol
- C=[N+]1[BH2-]C(C)(CC=O)C(Cl)=C1: barrier 47.3 ± 0.8 kcal/mol
- B[C@@]1(C)C[C@@]2(O)[C@H](N=C)[C@]21Cl: barrier 48.2 ± 0.8 kcal/mol
- BC1(C)CC(=O)/C1=C\N=C.Cl: barrier 48.4 ± 0.8 kcal/mol  (loss of hydrogen chloride)
- B=C(C)CC(=O)/C(Cl)=C\NC: barrier 57.8 ± 0.8 kcal/mol
Reactions of C=C1CN(O)C1.CC(=O)CF
- C/C(=C\F)OCC1CN(O)C1: barrier 50.2 ± 0.8 kcal/mol  (addition)
Reactions of CN1CPC(O)=C1C(=O)O
- CN1CPC(=O)C1=C(O)O: barrier 9.3 ± 0.7 kcal/mol  ([1,5] hydrogen shift)
- C[NH+]1CP=C(O)/C1=C(\[O-])O: barrier 38.2 ± 0.7 kcal/mol  (hydrogen shift)
- CN1CP2[C@@H](O)[C@@]12C(=O)O: barrier 50.9 ± 2.1 kcal/mol
- CN1C=C(O)PC1.O=C=O: barrier 70.9 ± 0.7 kcal/mol  (loss of carbon dioxide)
- C[N+]1=C(C(=O)O)C([O-])=[PH2]C1: barrier 78.4 ± 0.7 kcal/mol  ([1,3] hydrogen shift)
Reactions of C#CP1CCC1.ClC1=CCOC1
- ClC1(/C=C/P2CCC2)C=COC1: barrier 34.2 ± 0.8 kcal/mol  (addition)